Calculated reaction energies (gas phase, electronic energies; reactants and products apart; machine-learned potential)

reactant: Br.FCCF
product: F.FCCBr
reaction energy: -37 ± 2 kJ/mol

reactant: Br.FCCF
product: CC(F)Br.F
reaction energy: -48 ± 2 kJ/mol

reactant: Br.FCCF
product: FCC(F)Br.[H][H]
reaction energy: 68 ± 2 kJ/mol

reactant: Br.Nc1ccc(CF)cc1
product: NC1=C[C@@H](Br)[C@H](CF)C=C1
reaction energy: 49 ± 3 kJ/mol

reactant: Br.Nc1ccc(CF)cc1
product: NC1=CCC(Br)(CF)C=C1
reaction energy: 47 ± 3 kJ/mol

reactant: Br.Cc1ccc(CF)cc1
product: C[C@]1(Br)C=C[C@H](CF)C=C1
reaction energy: 52 ± 3 kJ/mol

reactant: Br.Cc1ccc(CF)cc1
product: CC1=CC=C(CF)C(Br)C1
reaction energy: 34 ± 3 kJ/mol

reactant: Br.Cc1ccc(CF)cc1
product: CC1(Br)C=CC(CF)=CC1
reaction energy: 45 ± 3 kJ/mol

reactant: Br.Cc1ccc(CF)cc1
product: CC1=CCC(Br)(CF)C=C1
reaction energy: 43 ± 3 kJ/mol

reactant: Br.Cc1ccc(CF)cc1
product: C[C@@H]1C=CC(CF)=C[C@H]1Br
reaction energy: 52 ± 3 kJ/mol

reactant: Br.Cc1ccc(CF)cc1
product: CC1=C[C@@H](Br)[C@H](CF)C=C1
reaction energy: 44 ± 3 kJ/mol

reactant: Br.OCF
product: F.OCBr
reaction energy: -22 ± 1 kJ/mol

reactant: Br.OCF
product: FCBr.O
reaction energy: -8 ± 1 kJ/mol

reactant: Br.OCCF
product: F.OCCBr
reaction energy: -36 ± 2 kJ/mol

reactant: Br.OCCF
product: FCCBr.O
reaction energy: -32 ± 2 kJ/mol

reactant: Br.COC(=O)CF
product: COC(O)(Br)CF
reaction energy: 5 ± 2 kJ/mol

reactant: Br.COC(=O)CF
product: CO.O=C(Br)CF
reaction energy: 51 ± 2 kJ/mol

reactant: Br.COC(=O)CF
product: CF.COC(=O)Br
reaction energy: 20 ± 2 kJ/mol

reactant: Br.FCc1cccs1
product: FCC1(Br)C=CCS1
reaction energy: 2 ± 2 kJ/mol

reactant: Br.FCc1cccs1
product: FCC1=CC(Br)CS1
reaction energy: -7 ± 2 kJ/mol

reactant: Br.FCc1cccs1
product: FC[C@@H]1C=C[C@@H](Br)S1
reaction energy: 1 ± 2 kJ/mol

reactant: Br.FCc1cccs1
product: FCC1=CCC(Br)S1
reaction energy: 2 ± 2 kJ/mol

reactant: Br.CC(=O)NCF
product: CC(O)(Br)NCF
reaction energy: 16 ± 2 kJ/mol

reactant: Br.CC(=O)NCF
product: CC(=O)Br.NCF
reaction energy: 32 ± 2 kJ/mol

reactant: Br.CC(=O)NCF
product: CC(=O)NCBr.F
reaction energy: -22 ± 2 kJ/mol